Easiest reactions found, calculated (electronic energies, gas phase; reactants and products apart; closed-shell steps only)

Reactant: N=COC1COCO1
Product: C1=COCO1.NC=O
Barrier: 241 ± 2 kJ/mol
Reaction energy: 44 ± 2 kJ/mol

Reactant: N=COC1COCO1
Product: O=CNC1COCO1
Barrier: 261 ± 2 kJ/mol
Reaction energy: -55 ± 2 kJ/mol

Reactant: N=COC1COCO1
Product: N=COCOCC=O
Barrier: 264 ± 2 kJ/mol
Reaction energy: 31 ± 2 kJ/mol

Reactant: N=COC1COCO1
Product: C#N.OC1COCO1
Barrier: 279 ± 2 kJ/mol
Reaction energy: 45 ± 2 kJ/mol

Reactant: N=COC1COCO1
Product: OC1COCO1.[C-]#[NH+]
Barrier: 288 ± 2 kJ/mol
Reaction energy: 109 ± 2 kJ/mol

Reactant: N=COC1COCO1
Product: O=CCOCNC=O
Barrier: 318 ± 2 kJ/mol
Reaction energy: -34 ± 2 kJ/mol

Reactant: N=COC1COCO1
Product: C=N.O=C1COCO1
Barrier: 332 ± 2 kJ/mol
Reaction energy: 32 ± 2 kJ/mol

Reactant: N=COC1COCO1
Product: N=CO/C=C/OCO
Barrier: 343 ± 2 kJ/mol
Reaction energy: 69 ± 2 kJ/mol

Reactant: CC(=O)O[S+](C)C1=CCC1
Product: C/[S+]=C1/CCC1OC(C)=O
Barrier: 124 ± 3 kJ/mol
Reaction energy: -65 ± 3 kJ/mol

Reactant: C[C@H]1CC[C@](C)(NP)ON1
Product: C/C(CCC(C)NO)=N\P
Barrier: 234 ± 3 kJ/mol
Reaction energy: 48 ± 3 kJ/mol

Reactant: CCC1(Cl)C=C1.NC=C=C(N)F
Product: CC[C@]1(Cl)C[C@H]1/C(C=N)=C(/N)F
Barrier: 38 ± 4 kJ/mol
Reaction energy: -307 ± 4 kJ/mol

Reactant: N/C(S)=C1/C=C(F)C(F)=N1
Product: N=C(S)c1cc(F)c(F)[nH]1
Barrier: 90 ± 3 kJ/mol
Reaction energy: 7 ± 3 kJ/mol

Reactant: N/C(S)=C1/C=C(F)C(F)=N1
Product: NC(=S)C1=NC(F)=C(F)C1
Barrier: 136 ± 3 kJ/mol
Reaction energy: -2 ± 3 kJ/mol

Reactant: N/C(S)=C1/C=C(F)C(F)=N1
Product: [NH3+]/C([S-])=C1/C=C(F)C(F)=N1
Barrier: 144 ± 3 kJ/mol
Reaction energy: 48 ± 3 kJ/mol

Reactant: C[C@H]1C=NS[C@@H]1CSN
Product: CC1=CN=[SH]C1CSN
Barrier: 231 ± 3 kJ/mol
Reaction energy: 179 ± 3 kJ/mol

Reactant: C[C@H]1C=NS[C@@H]1CSN
Product: C[C@H]1C=NS[C@@H]1C=S.N
Barrier: 243 ± 3 kJ/mol
Reaction energy: 46 ± 3 kJ/mol

Reactant: C[C@H]1C=NS[C@@H]1CSN
Product: C[C@H]1[C]NS[C@@H]1CSN
Barrier: 326 ± 3 kJ/mol
Reaction energy: 150 ± 3 kJ/mol

Reactant: C[C@H]1C=NS[C@@H]1CSN
Product: C/C(=C/N=S)CCSN
Barrier: 368 ± 3 kJ/mol
Reaction energy: 124 ± 9 kJ/mol